Hydrogen shift, calculated (gas phase, electronic energies; closed-shell steps only; ±0.7 kcal/mol)

(reaction energy; kcal/mol)
CC1=C(CO)C(=[NH2+])S[BH2-]C1 | CC1CBSC(N)=C1CO | -11
CC1=CN(NC=N)C(=O)C1 | Cc1cc([O-])n(NC=[NH2+])c1 | 28
C/C=C(\CC)C1=C(O)CNN1 | C/C=C(\CC)[C-]1[NH+]=NCC1O | 8
CC1=C(SS)NCC1 | CC1C[CH-][NH+]=C1SS | 24
COC1=NCC(C)C(=S)N1C | COC1=[N+](C)C([S-])=C(C)CN1 | 31
FC1(C2CCO2)CC1 | FC1(C2[CH-]C[OH+]2)CC1 | 91